Isomers, calculated energies in kcal/mol (electronic energies, gas phase; best shapes found)

isomer,energy
O=CC[NH+]=C=N[S-],0.0
[S-]/N=C1\NCC=[O+]1,17.4 ± 2.1
S=N[C@]12NC[C@H]1O2,39.8 ± 2.1

isomer,energy
C#COC=C=C=O,0.0
C#COC#CC=O,23.4 ± 0.3
O=CC1=C=[O+][C-]=C1,33.4 ± 2.0